Calculated start, saddle point and product (electronic energies, gas phase; machine-learned potential, ±0.6 kcal/mol)

C#CCC(=O)C=C.C[S-] → C#C/C=C(\[O-])C=C.CS (hydrogen transfer between molecules)

Start (Å)
C -2.38 1.51 0.01
C -1.11 1.11 -0.01
C -0.62 0.14 1.02
O -1.37 -0.50 1.73
C 0.89 0.05 1.11
C 1.38 -1.04 1.94
C 1.79 -1.94 2.62
H -3.06 1.13 0.76
H -2.75 2.20 -0.73
H -0.38 1.44 -0.74
H 1.31 0.03 0.08
H 1.25 1.01 1.49
H 2.14 -2.74 3.22
C 0.64 -0.55 -2.56
S 1.69 0.89 -2.19
H -0.01 -0.36 -3.42
H -0.02 -0.81 -1.72
H 1.24 -1.43 -2.78

Saddle point (Å), 7.4 kcal/mol above the start
C -2.31 2.50 0.31
C -1.09 1.96 0.22
C -0.79 0.60 0.79
O -1.71 -0.13 1.15
C 0.62 0.27 0.78
C 1.05 -0.87 1.52
C 1.44 -1.85 2.12
H -3.10 1.95 0.80
H -2.53 3.48 -0.10
H -0.28 2.48 -0.28
H 0.93 0.11 -0.59
H 1.27 1.14 0.90
H 1.77 -2.72 2.63
C 1.05 -1.88 -2.09
S 1.40 -0.10 -2.15
H 0.34 -2.16 -2.87
H 0.62 -2.14 -1.12
H 1.96 -2.46 -2.23

Product (Å), -3.4 kcal/mol from the start
C -2.04 2.46 0.42
C -0.77 2.11 0.65
C -0.35 0.68 0.80
O -1.23 -0.22 0.70
C 1.02 0.50 1.01
C 1.62 -0.76 1.19
C 2.16 -1.84 1.34
H -2.79 1.68 0.34
H -2.34 3.49 0.31
H -0.00 2.87 0.74
H 1.02 0.08 -1.44
H 1.65 1.38 1.09
H 2.61 -2.79 1.46
C -0.04 -2.01 -1.68
S 0.75 -0.63 -2.55
H -0.64 -2.55 -2.42
H -0.68 -1.61 -0.90
H 0.71 -2.66 -1.25

Bond lengths, start to saddle to product (Å; atoms in order): C5–H11 1.11, 1.41, 2.49; H11–S15 2.46, 1.65, 1.34